Lowest calculated barriers found (gas phase, no zero-point energy; machine-learned potential)

From COC(=O)C(C=[N+]([O-])[O-])OC
  COC(=O)C([C]N([O-])O)OC   Ea = 214 ± 3 kJ/mol, reaction energy +139 ± 3 kJ/mol
  COC(=O)C([CH-]ON=O)OC   Ea = 315 ± 9 kJ/mol, reaction energy +145 ± 3 kJ/mol